Easiest reactions found, calculated (gas phase, electronic energies; relative to the pair in contact; products in contact; closed-shell steps only; machine-learned potential, ±0.6 kcal/mol)

C1=CCCC1.[O-]O
→ [O-]OC1CCCC1: reaction energy -15 kcal/mol, barrier 7 kcal/mol  (addition)

CS(=O)C1C=CCC1.[Br-]
→ CBr.[O-]SC1C=CCC1: reaction energy 40 kcal/mol, barrier 46 kcal/mol  (substitution at carbon)
→ BrC1C=CCC1.CS[O-]: reaction energy 41 kcal/mol, barrier 46 kcal/mol
→ C=C/C=C\CBr.CS[O-]: reaction energy 60 kcal/mol, barrier 84 kcal/mol
→ C/S([O-])=C\CC/C=C\Br: reaction energy 67 kcal/mol, barrier 87 kcal/mol
→ C=CC(Br)C=C.CS[O-]: reaction energy 59 kcal/mol, barrier 92 kcal/mol

NC(=O)C1C=CCC1.[Cl-]
→ N/C([O-])=C/CC/C=C\Cl: reaction energy 61 kcal/mol, barrier 80 kcal/mol

O=CC1C=CCC1.[OH-]
→ O.O=[C-]C1C=CCC1: reaction energy 5 kcal/mol, barrier 8 kcal/mol  (hydrogen transfer between molecules)
→ O=C[C@@H]1[CH-][C@H](O)CC1: reaction energy 3 kcal/mol, barrier 14 kcal/mol  (addition)
→ O=C[C@@H]1[CH-][C@@H](O)CC1: reaction energy 7 kcal/mol, barrier 15 kcal/mol  (addition)
→ O=C[C@@H]1CC[CH-][C@H]1O: reaction energy 13 kcal/mol, barrier 18 kcal/mol  (addition)

BrC1C=CCC1.[O-]O
→ OOC1C=CCC1.[Br-]: reaction energy -45 kcal/mol, barrier 1 kcal/mol  (substitution at carbon)
→ C1=CCC=C1.OO.[Br-]: reaction energy -36 kcal/mol, barrier 5 kcal/mol  (loss of bromide)
→ Br[C-]1C=CCC1.OO: reaction energy 3 kcal/mol, barrier 5 kcal/mol  (hydrogen transfer between molecules)
→ Br[C@@H]1CC[C@H]2O[C@@H]12.[OH-]: reaction energy -42 kcal/mol, barrier 12 kcal/mol

C1=CC(C2CC2)CC1.C=[OH+]
→ OC[C@@H]1C[CH+]C[C@@H]1C1CC1: reaction energy -4 kcal/mol, barrier 2 kcal/mol  (addition)

C1=CCCC1.[N-]=[N+]=[N-]
→ C1C[C@@H]2N=N[N-][C@@H]2C1: reaction energy -2 kcal/mol, barrier 28 kcal/mol  ([3+2] cycloaddition)
→ C1C[C@@H]2[N-][C@@H]2C1.N#N: reaction energy -3 kcal/mol, barrier 63 kcal/mol

FC1C=CCC1.[CH2-]C#N
→ N#CCC1C=CCC1.[F-]: reaction energy -20 kcal/mol, barrier 10 kcal/mol
→ CC#N.FC1C=C[CH-]C1: reaction energy 6 kcal/mol, barrier 16 kcal/mol  (hydrogen transfer between molecules)
→ N#CC[C@@H]1[CH-]CC[C@H]1F: reaction energy 10 kcal/mol, barrier 20 kcal/mol  (addition)
→ C1=CCC=C1.CC#N.[F-]: reaction energy -16 kcal/mol, barrier 21 kcal/mol  (loss of fluoride)
→ CC#N.F[C-]1C=CCC1: reaction energy 17 kcal/mol, barrier 21 kcal/mol  (hydrogen transfer between molecules)
→ CC#N.FC1C=[C-]CC1: reaction energy 18 kcal/mol, barrier 22 kcal/mol  (hydrogen transfer between molecules)

C[Si](C)(C)C1C=CCC1.[OH-]
→ C[Si](C)(C)[C-]1C=CCC1.O: reaction energy -4 kcal/mol, barrier 4 kcal/mol  (hydrogen transfer between molecules)

C=[NH2+].CC(=O)C1C=CCC1
→ CC(OCN)[C+]1C=CCC1: reaction energy 10 kcal/mol, barrier 20 kcal/mol  (addition)

C=[NH2+].CSC1C=CCC1
→ C[S+](CN)C1C=CCC1: reaction energy -9 kcal/mol, barrier 9 kcal/mol  (addition)
→ CS[C@@H]1CC=C[C@@H]1C[NH3+]: reaction energy -23 kcal/mol, barrier 18 kcal/mol  (addition)
→ CSC1=CC(C[NH3+])CC1: reaction energy -22 kcal/mol, barrier 23 kcal/mol  (addition)
→ C=[NH+][C@@H]1CC[C@H](SC)C1: reaction energy -19 kcal/mol, barrier 40 kcal/mol  (addition)
→ [NH3+]CCSC1C=CCC1: reaction energy -17 kcal/mol, barrier 62 kcal/mol  (addition)

C=[N+]([O-])[O-].Nc1ccc(CC(=O)Cl)cc1
→ [CH2-][N+](=O)OC(=O)Cc1ccc(N)cc1.[Cl-]: reaction energy -19 kcal/mol, barrier 3 kcal/mol  (substitution at carbon)